Isomers by computed energy, eV (electronic energies, gas phase; best shapes found; from a machine-learned potential, ±0.03 eV)

isomer,energy
CC#C[C@](C)(N)[C@H](O)C=O,0.00
CC#CC(C)(N)/C(O)=C/O,0.20
C/C=C1/[C@@](O)(C=O)[C@@]1(C)N,0.25
C/C=C1/NC1(C)/C(O)=C/O,0.48